Calculated reaction energies (gas phase, electronic energies; from a machine-learned potential, ±0.4 kcal/mol)

# C=C=C1OCC(C=C)O1

| product | reaction energy (kcal/mol) | kind |
|---|---|---|
| C=C1CC=CCOC1=O | -46.5 | [3,3] sigmatropic shift |